Computed reactant, transition state and product (gas phase, no zero-point energy; machine-learned potential, ±0.6 kcal/mol)

C=C1CC(C)=C1CCF → C=C=C(CCF)C(=C)C (ring opening)

Start (Å)
C -1.08 -1.46 -1.85
C -0.87 -0.40 -1.07
C -1.31 1.07 -1.12
C -0.51 1.20 0.17
C -0.27 2.36 1.06
C -0.15 -0.11 0.18
C 0.66 -0.94 1.11
C 1.97 -1.41 0.53
F 1.75 -2.30 -0.51
H -0.63 -2.41 -1.61
H -1.69 -1.38 -2.74
H -0.94 1.64 -1.98
H -2.39 1.23 -1.02
H 0.30 2.07 1.94
H 0.27 3.14 0.53
H -1.22 2.79 1.39
H 0.88 -0.37 2.01
H 0.09 -1.82 1.42
H 2.57 -1.93 1.28
H 2.54 -0.57 0.12

Saddle point (Å), 42.2 kcal/mol above the start
C -0.69 -1.47 -2.13
C -0.78 -0.67 -1.08
C -1.51 1.35 -1.03
C -0.54 1.20 -0.01
C 0.23 2.31 0.62
C -0.34 -0.18 0.13
C 0.20 -0.96 1.29
C 1.62 -1.44 1.06
F 1.65 -2.32 -0.01
H 0.19 -2.08 -2.26
H -1.47 -1.51 -2.88
H -1.49 2.20 -1.71
H -2.46 0.86 -0.93
H 1.10 1.94 1.16
H 0.58 3.01 -0.14
H -0.39 2.88 1.32
H 0.20 -0.34 2.19
H -0.43 -1.82 1.48
H 2.00 -1.97 1.93
H 2.29 -0.61 0.81

Product (Å), +10.3 kcal/mol from the start
C -0.91 -1.99 -2.03
C -0.66 -1.13 -1.09
C -1.22 1.75 -1.26
C -0.36 1.19 -0.41
C 0.68 2.02 0.30
C -0.39 -0.27 -0.13
C -0.14 -0.77 1.28
C 1.32 -1.04 1.58
F 1.79 -2.07 0.78
H -0.11 -2.46 -2.59
H -1.93 -2.27 -2.27
H -1.18 2.81 -1.48
H -1.98 1.16 -1.75
H 1.69 1.70 0.01
H 0.57 3.07 0.05
H 0.61 1.92 1.38
H -0.51 -0.05 2.01
H -0.69 -1.70 1.43
H 1.45 -1.35 2.62
H 1.95 -0.17 1.39

Changing bonds at start, saddle and product (Å; atoms numbered as listed): C2–C3 1.53, 2.15, 2.94